Calculated reactions (electronic energies, gas phase; closed-shell steps only; machine-learned potential)

C=C(N=N)[C:2]1([O:3][NH2:4])C[NH2+][BH2-:1]1 → C=C(N=N)[C:2](C[NH2+][BH2-:1][NH2:4])=[O:3] (rearrangement): broken B1–C2, O3–N4; formed B1–N4; barrier 213 ± 3 kJ/mol, ΔE -254 ± 3 kJ/mol

N=N[C:2](C1(ON)C[NH2+][BH2-:1]1)=[CH2:3] → N=N[C:2]1([CH3:3])C2(ON)C[NH2+][BH-:1]21 (rearrangement): broken B1–H4; formed B1–C2, C3–H4; barrier 270 ± 3 kJ/mol, ΔE 3 ± 3 kJ/mol


C[Si@:1]1(N)CC[NH:2][O:3][C@@H:4]1[NH2:5] → C[Si:1](N)(CC[NH2:2])[O:3][CH:4]=[NH:5] (rearrangement): broken Si1–C4, N2–O3, N5–H6; formed Si1–O3, N2–H6; barrier 184 ± 9 kJ/mol, ΔE -275 ± 3 kJ/mol

C[Si@]1(N)CCN[O:1][C@@H:2]1[NH2:3] → C[Si](N)(CCN[OH:1])[CH:2]=[NH:3] (rearrangement): broken O1–C2, N3–H4; formed O1–H4; barrier 249 ± 3 kJ/mol, ΔE 51 ± 3 kJ/mol

C[Si@]1(N)C[CH2:1][NH:2][O:3][C@@H]1N → C[Si@]1(N)C[C@H:1]([NH2:2])[O:3][C@@H]1N (rearrangement): broken C1–H4, N2–O3; formed C1–O3, N2–H4; barrier 301 ± 3 kJ/mol, ΔE -141 ± 3 kJ/mol

C[Si@]1(N)CC[NH:1][O:2][C@@H:3]1N → C[Si](N)(CC[N-:1][OH:2])[CH:3]=[NH2+] (rearrangement): broken N1–H4, O2–C3; formed O2–H4; barrier 317 ± 9 kJ/mol, ΔE 216 ± 9 kJ/mol

C[Si@@:1]1([NH2:2])[C@@H](N)ONC[CH2:3]1 → C[Si:1](C(N)ONC[CH3:3])=[NH:2] (rearrangement): broken Si1–C3, N2–H4; formed C3–H4; barrier 376 ± 3 kJ/mol, ΔE 188 ± 3 kJ/mol